Easiest reactions found, calculated (gas phase, electronic energies; products in contact; ±0.5 kcal/mol)

C=C(C)CC(C)([O-])OC
- C=C([CH2-])CC(C)(O)OC: ΔE = +17 kcal/mol; Ea = 19 kcal/mol  ([1,5] hydrogen shift)
- C=C([CH2-])C.COC(C)=O: ΔE = +17 kcal/mol; Ea = 21 kcal/mol  (dissociation)
- [CH2-]/C(C)=C\C(C)(O)OC: ΔE = +18 kcal/mol; Ea = 42 kcal/mol  ([1,3] hydrogen shift)
- [CH2-]/C(C)=C/C(C)(O)OC: ΔE = +22 kcal/mol; Ea = 42 kcal/mol  ([1,3] hydrogen shift)
- C=C(C)CC([CH2-])(O)OC: ΔE = +37 kcal/mol; Ea = 50 kcal/mol  ([1,3] hydrogen shift)
- C=C(C)OC([CH2-])(C)OC: ΔE = +47 kcal/mol; Ea = 56 kcal/mol  ([1,3] shift of a group)
- [CH-]=C(C)CC(C)(O)OC: ΔE = +37 kcal/mol; Ea = 58 kcal/mol  ([1,5] hydrogen shift)


COC(C)([O-])Cc1ccncc1
- C=C1C=C[N-]C=C1.COC(C)=O: ΔE = +4 kcal/mol; Ea = 11 kcal/mol  (dissociation)
- COC(C)(O)C=C1C=C[N-]C=C1: ΔE = +8 kcal/mol; Ea = 37 kcal/mol  ([1,3] hydrogen shift)
- [CH2-]C(O)(Cc1ccncc1)OC: ΔE = +35 kcal/mol; Ea = 48 kcal/mol  ([1,3] hydrogen shift)